Calculated start, saddle point and product (gas phase, electronic energies; machine-learned potential, ±5 kJ/mol)

OOCC(F)F → O.O=CC(F)F (loss of water)

10
reactant, positions in Å
C 0.146 -0.413 -0.629
O 0.072 0.912 -1.087
O -1.231 1.377 -0.603
C 0.333 -0.484 0.869
F 0.331 -1.793 1.234
F 1.539 0.032 1.208
H -0.746 -0.971 -0.915
H 1.024 -0.836 -1.114
H -1.200 2.278 -0.943
H -0.434 0.041 1.432

10
transition state, 219 kJ/mol above the reactant
C 0.185 -0.403 -1.020
O 0.095 0.840 -1.551
O -1.441 1.272 1.037
C 0.335 -0.396 0.490
F 0.268 -1.635 0.995
F 1.488 0.166 0.875
H -0.640 -1.055 -1.326
H 1.115 -0.838 -1.428
H -1.015 1.917 0.450
H -0.558 0.274 0.932

10
product, -219 kJ/mol relative to the reactant
C -0.216 -0.634 -1.146
O -0.504 0.516 -1.333
O -1.231 2.277 1.050
C 0.796 -1.069 -0.091
F 0.277 -2.132 0.570
F 1.018 -0.079 0.787
H -0.654 -1.459 -1.728
H 1.746 -1.368 -0.538
H -0.898 1.915 0.226
H -0.498 2.180 1.657

Bond lengths, start to saddle to product (Å; atoms in order): C1–H8 1.09, 1.10, 2.18; O2–O3 1.46, 3.04, 3.05; C4–H10 1.09, 1.20, 3.91; O3–H10 2.56, 1.34, 0.96; C4–H8 2.13, 2.12, 1.09